Calculated reaction energies (electronic energies, gas phase; reactants and products apart; closed-shell steps only)

# CC(C)[C@]1(C)CO[C@@](C)(Cl)O1
* CC(=O)OC(C)(CCl)C(C)C, reaction energy -32 ± 3 kJ/mol
* CC(C)=C(C)COC(C)(O)Cl, reaction energy 64 ± 3 kJ/mol
* C=C(Cl)OC(C)(CO)C(C)C, reaction energy 116 ± 3 kJ/mol
* C=CC.C[C@H]1CO[C@@](C)(Cl)O1, reaction energy 116 ± 3 kJ/mol  (loss of propene)

# C=CCc1ncccc1CCO
* C=CCC1N=CC=CC1=C.C=O, reaction energy 211 ± 4 kJ/mol  (loss of formaldehyde)
* OCC[C@]12C=C[C@@H]3C[C@H]1CC2=N3, reaction energy 255 ± 4 kJ/mol
* C=CCc1ncccc1C.C=O, reaction energy 78 ± 4 kJ/mol  (loss of formaldehyde)

# CS(=O)C1=CCC1.FB(F)F
* C[S+](O)C1([B-](F)(F)F)C=CC1, reaction energy 12 ± 3 kJ/mol  (addition)

# C=C1CC1C(=O)S
* C=C1CC1C(O)=S, reaction energy 8 ± 2 kJ/mol  ([1,3] hydrogen shift)
* CC1=CC1.O=C=S, reaction energy 31 ± 2 kJ/mol
* C=C(C)C1SC1=O, reaction energy -48 ± 2 kJ/mol
* C=C=C/C=C(\O)S, reaction energy 36 ± 2 kJ/mol
* C#CC/C=C(/O)S, reaction energy 65 ± 2 kJ/mol
* C=C1C/C1=C(\O)S, reaction energy 106 ± 2 kJ/mol  ([1,3] hydrogen shift)

# C=C(O)C(C)N.Cc1nsc(=O)o1
* CC1=NS[C@](O)(CC(=O)[C@H](C)N)O1, reaction energy -38 ± 4 kJ/mol  (addition)
* C[C@H](N)C(=O)C[C@]1(C)NSC(=O)O1, reaction energy -73 ± 4 kJ/mol  (addition)
* C=C1OC(=O)SN1[C@](C)(O)[C@H](C)N, reaction energy 25 ± 4 kJ/mol  (addition)
* C=C(O)[C@H](C)N[C@@]1(O)OC(C)=NS1, reaction energy 14 ± 4 kJ/mol  (addition)
* C[C@H](N)C(=O)CN1SC(=O)O[C@H]1C, reaction energy -18 ± 4 kJ/mol  (addition)

# BO.CP(C)C1=CCC1
* CP(C)[C@H]1CC[C@@H]1BO, reaction energy -145 ± 3 kJ/mol  (addition)
* CP(C)C1=CCC1BO.[H][H], reaction energy 7 ± 3 kJ/mol
* BOC1(P(C)C)CCC1, reaction energy -69 ± 3 kJ/mol  (addition)
* BO[C@H]1CC[C@@H]1P(C)C, reaction energy -78 ± 3 kJ/mol  (addition)

# CNC.CS(=O)C1=CCC1
* C[NH+](C)C1CC/C1=S(\C)[O-], reaction energy 50 ± 3 kJ/mol  (addition)
* CNCC1CC[C-]1[S+](C)O, reaction energy -17 ± 3 kJ/mol  (addition)

# CC(=O)c1cccnc1P(C)(C)=O
* C=C1OP(C)(C)(O)c2ncccc21, reaction energy 71 ± 4 kJ/mol
* C=P1(C)OC(C)(O)c2cccnc21, reaction energy 148 ± 4 kJ/mol

# CCc1ncccc1C(C)(C)C
* CCC1=NC=C=CC1C(C)(C)C, reaction energy 301 ± 4 kJ/mol

# C=C=C(CNO)CNOCC
* C=C=C(C=N)CNOCC.O, reaction energy -126 ± 3 kJ/mol  (loss of water)
* C=C=C(C=N)CNO.CCO, reaction energy -102 ± 3 kJ/mol  (loss of ethanol)
* CCONCC1=C(C)N(O)C1, reaction energy -41 ± 3 kJ/mol
* C=C=CCNOCC.C=NO, reaction energy 55 ± 3 kJ/mol

# O=C=C(O)CSSC1(S)NN1
* NNC(=S)SSCC(O)=C=O, reaction energy -114 ± 3 kJ/mol
* N=C(S)NS(=S)CC(O)=C=O, reaction energy -118 ± 3 kJ/mol
* N=C(S)NSSCC(O)=C=O, reaction energy -177 ± 3 kJ/mol
* N=C(NS)SSCC(O)=C=O, reaction energy -148 ± 3 kJ/mol
* O=C=C(O)CSS.S=C1NN1, reaction energy 87 ± 3 kJ/mol
* O=C=C(O)CSSC1=NN1.S, reaction energy 90 ± 3 kJ/mol  (loss of hydrogen sulfide)

# C=C(C)OPC.Cn1oc(=S)c(=O)n1O
* CPOC(C)(C)Oc1c(=S)on(C)[n+]1[O-], reaction energy -76 ± 5 kJ/mol  (addition)
* C=C(C)OP(C)OC1C(=S)ON(C)N1O, reaction energy -144 ± 4 kJ/mol  (addition)